Computed activation energies (gas phase, no zero-point energy; relative to separate molecules; closed-shell steps only; machine-learned potential)

product, barrier (kcal/mol)

**C=C=C1CC=C1SC**
C=C=C=C(C=C)SC	36.1 ± 0.6  (ring opening)
C#CC1=C(SC)CC1	76.6 ± 0.6  ([1,5] hydrogen shift)
C=CC1=C(SC)C=C1	78.4 ± 0.6  ([1,5] hydrogen shift)

**C/C(O)=C1/CCNN1**
CC(=O)C1CCNN1	59.5 ± 0.6  ([1,3] hydrogen shift)
C=NNC(=C)C(C)O	78.7 ± 2.1
C=C(NNC)C(C)=O	91.8 ± 0.6

**C[Si](C)(C)C1CCCC1**
C1=CCCC1.C[SiH](C)C	91.5 ± 0.7
C=C.C=CC[Si](C)(C)C	94.3 ± 2.1  (loss of ethylene)
CC1CCCC[Si]1(C)C	105.8 ± 2.1
CCC1CCC[Si]1(C)C	108.3 ± 2.1
C=C(CCC)[Si](C)(C)C	110.2 ± 0.6
C=CCCC[Si](C)(C)C	114.1 ± 0.6

**CCP(N)CO.S=C1NS1**
CCP(CO)[NH2+]C1([S-])NS1	5.0 ± 0.7  (addition)